Calculated reactions (gas phase, electronic energies; relative to separate molecules; machine-learned potential)

# C#CCC1=CC(=O)OC1=O.[CH2-][S+](C)C
→ C#CCC1=CC([O-])(C[S+](C)C)OC1=O: barrier -2.5 ± 1.0 kcal/mol
→ C#C/C=C1\C=C([O-])OC1=O.C[S+](C)C: barrier 4.3 ± 1.0 kcal/mol


# C[C@]12C=C[C@H]1C2
→ CC1=CC=CC1: barrier 28.3 ± 2.1 kcal/mol
→ C=C1CC=C1C: barrier 60.8 ± 2.0 kcal/mol